[R]COC(=O)OC with phosphine: computed barriers for 8 substituents R (gas phase, electronic energies; reactants and products apart; closed-shell steps only; lowest routes found; machine-learned potential, ±0.8 kcal/mol)

R = vinyl: C=CCOC(=O)OC.P → C=CCOC(=O)P.CO

| R | barrier (kcal/mol) | reaction energy (kcal/mol) |
|---|---|---|
| cyclobutyl | 66.3 | 8.6 |
| vinyl | 67.1 | 8.5 |
| tert-butyl | 67.5 | 8.6 |
| methylsulfinyl | 67.8 | 8.9 |
| 2-thienyl | 67.8 | 8.6 |
| 4-(trifluoromethyl)phenyl | 68.0 | 9.4 |
| acetoxy | 69.1 | 9.1 |
| trifluoromethoxy | 70.1 | 10.4 |